Calculated reaction energies (gas phase, no zero-point energy; products apart; machine-learned potential, ±0.6 kcal/mol)

Reactions of CC[C@]1(C)CS[C@H]1O

| product | reaction energy (kcal/mol) | kind |
|---|---|---|
| CCC(C)(C=O)CS | -3.4 |  |
| CCC(C)CSC=O | -9.7 |  |

---

Reactions of C=C/C(=C\C)C(C)(O)S

| product | reaction energy (kcal/mol) | kind |
|---|---|---|
| C=C/C(=C\C)C(C)=S.O | 9.2 | loss of water |
| C=C[C@]1(CC)S[C@]1(C)O | -6.6 |  |
| C[C@H]1CC=C1[C@](C)(O)S | 5.8 | ring closure (ring of 4) |
| C/C=C1\CCSC1(C)O | -19.7 |  |